Isomers by computed energy, kcal/mol (electronic energies, gas phase; best shapes found; machine-learned potential)

isomer,energy
CC(C)N(O)CC=N,0.0
CC(C)N1CC(N)O1,3.2 ± 0.6
CC(C)[N+]1([O-])CC1N,21.9 ± 0.6

isomer,energy
CO[C@]1(C)OC[C@H](C)[C@]1(C)Br,0.0
C=C(C)[C@](C)(Br)[C@@](C)(O)OC,9.3 ± 0.8
CO[C@]1(C)OC(C)(C)[C@]1(C)Br,10.5 ± 0.8

isomer,energy
C=C/C(=N\C)SC,0.0
C=NC(=C)CSC,4.9 ± 0.5
C=CC(N=C)SC,8.7 ± 0.5
C=C(C=S)N(C)C,9.0 ± 0.5
C=C1C(SC)N1C,28.3 ± 0.5
[CH2-][N+]1=C(C)C1SC,57.2 ± 0.5

isomer,energy
NC[C@H]1C[C@H]2PC(=O)[C@H]2S1,0.0
NCC1CC=C(C(=O)P)S1,4.2 ± 0.7
NCC1CC=C(C(O)=P)S1,9.3 ± 0.7
NC[C@H]1CC=C([C@@H]2OP2)S1,10.1 ± 0.7
NCC1C=C/C(=C(\O)P)S1,10.2 ± 0.7
NC[C@H]1CC=C([C@H]2OP2)S1,10.2 ± 0.7
NCC/C=C\C(=S)C(=O)P,22.6 ± 0.7
NC/C=C/CC(=S)C(=O)P,24.0 ± 0.7
NCC1CCC(C([O-])=P)=[S+]1,29.1 ± 2.1
[NH2+]=CC1CC/C(=C(\[O-])P)S1,46.7 ± 2.1

isomer,energy
O=C(F)C/N=C/O,0.0
C=C(F)ONC=O,56.4 ± 0.5
C=C(F)O/N=C/O,58.1 ± 0.5

isomer,energy
CC1(CN)C=C[SiH2]N1,0.0
C=C(C)N[SiH2]CC=N,6.8 ± 0.6
C[C@]12CN[C@H]1C[SiH2]N2,8.0 ± 0.6
CN1[C@H]2C[SiH2]N[C@]21C,16.1 ± 0.6
CC1=CNC1C[SiH2]N,20.8 ± 0.6
C=C1CNC1C[SiH2]N,23.6 ± 0.6
C=NC1C[SiH2][NH2+][C-]1C,61.8 ± 0.6

isomer,energy
CCC/C(C)=C\C(=O)F,0.0
CCC/C(C)=C/C(=O)F,0.7 ± 0.6
CCCC(C)=C=C(O)F,43.0 ± 0.6

isomer,energy
CC(=S)NNCC(C)Cl,0.0
C[C@@H]1[C@H](Cl)NN[C@]1(C)S,2.2 ± 0.7
C[C@@]1(Cl)CNN[C@]1(C)S,3.9 ± 0.7
C[C@@]1(Cl)CN[NH2+][C@]1(C)[S-],23.6 ± 0.7

isomer,energy
CC1(F)NS1,0.0
FC/C=[NH+]\[S-],5.0 ± 0.3
FCC1NS1,6.7 ± 0.3
FC/C=[NH+]/[S-],7.6 ± 0.3

isomer,energy
CC(=C=S)C[n+]1conc1[O-],0.0
C=C1CN2OCN=C2OC1=S,2.8 ± 0.8
C=C1CN2CON=C2OC1=S,4.2 ± 0.8
C=C(C[n+]1cnoc1)C(=O)[S-],15.1 ± 0.8
C1SC2=C1CN1CON=C1O2,15.5 ± 0.8
O=C1N2CON1CC(=C=S)C2,16.6 ± 0.8
C=C1C[N+]2=C(NO[CH-]2)OC1=S,58.5 ± 0.8